Computed reactions, easiest found (electronic energies, gas phase; reactants and products apart; closed-shell steps only)

Reactions of CN/C(C)=C(/C)C(C)=C(C)C
  C/N=C(C)/C(C)=C(/C)C(C)C   activation energy 30.8 ± 0.8 kcal/mol; energy change 0.4 ± 0.8 kcal/mol
  CC1=C(C)C(C)(C)CNC1C   activation energy 83.3 ± 2.1 kcal/mol; energy change -17.0 ± 0.8 kcal/mol

Reactions of N#CN1CO1.N=C(O)OC=S
  N=C(O)OC1OCN=C=NS1   activation energy 22.1 ± 2.1 kcal/mol; energy change -48.0 ± 0.8 kcal/mol

Reactions of CCC(CC)C(C)CCl
  C=C(C)C(CC)CC.Cl   activation energy 57.3 ± 0.6 kcal/mol; energy change 15.1 ± 0.6 kcal/mol
  CC[C@@H]1CCC[C@H]1C.Cl   activation energy 72.8 ± 0.6 kcal/mol; energy change 0.4 ± 0.6 kcal/mol

Reactions of C[C@@]1(F)CCCS[C@H]1F
  CC1(C(F)F)CCCS1   activation energy 63.6 ± 0.6 kcal/mol; energy change -2.0 ± 0.6 kcal/mol
  CC1=CCCSC1F.F   activation energy 64.1 ± 0.6 kcal/mol; energy change 15.6 ± 0.6 kcal/mol
  C=C1CCCSC1F.F   activation energy 64.6 ± 0.6 kcal/mol; energy change 17.1 ± 0.6 kcal/mol
  CCCC(C)(F)C(F)=S   activation energy 78.3 ± 2.1 kcal/mol; energy change 15.1 ± 0.6 kcal/mol
  C=CC[C@@](C)(F)[C@H](F)S   activation energy 82.1 ± 0.6 kcal/mol; energy change 21.5 ± 0.6 kcal/mol
  CC(F)(C=S)CCCF   activation energy 85.2 ± 0.7 kcal/mol; energy change 22.2 ± 0.6 kcal/mol
  C[C@H]1C[C@@](C)(F)[C@H](F)S1   activation energy 93.8 ± 0.6 kcal/mol; energy change -0.1 ± 0.6 kcal/mol

Reactions of C#C/N=C\CCC
  C=C=N/C=C/CC   activation energy 47.7 ± 0.5 kcal/mol; energy change -11.2 ± 0.5 kcal/mol
  C=C=N[C@@H]1C[C@H]1C   activation energy 64.2 ± 2.1 kcal/mol; energy change -3.7 ± 0.5 kcal/mol
  C#CNC=C.C=C   activation energy 64.5 ± 0.5 kcal/mol; energy change 30.1 ± 0.5 kcal/mol
  C=C1N=CCC1C   activation energy 74.7 ± 2.1 kcal/mol; energy change -38.6 ± 0.5 kcal/mol
  C=CN=C=CCC   activation energy 75.7 ± 2.1 kcal/mol; energy change -9.1 ± 0.5 kcal/mol

Reactions of C#CP1CCC1.N/N=C1/[C@H]2O[C@@H]12
  C=C(N(N)C1=C2OC21)P1CCC1   activation energy 40.5 ± 0.9 kcal/mol; energy change -13.4 ± 0.8 kcal/mol